[1,3] shift of a group: 10 computed examples (electronic energies, gas phase; closed-shell steps only; from a machine-learned potential)

(barrier, reaction energy; kcal/mol)
ClC#C[C@]12CO[C@H](CN1)S2>>ClC1=C=C2COC(CN2)S1  46.7 ± 0.7  14.6 ± 0.7
C#C/C(O)=C\C>>CC=C=C=CO  76.5 ± 0.3  8.2 ± 0.2
C=CC(N)(CC)CCl>>CC/C(=C\CN)CCl  72.1 ± 2.1  1.9 ± 0.6
C=C(C)C1(OC#N)CC1>>CC1=C(OC#N)CCC1  54.2 ± 2.1  -24.1 ± 0.6
CN(C(=O)OP)c1cnsn1>>Cn1snc/c1=N\C(=O)OP  84.8 ± 0.8  18.7 ± 0.8
CON(C)C(F)=S>>CO/N=C(\F)SC  67.1 ± 0.5  0.7 ± 0.5
C/N=C(\CN)NP>>CN(P)C(=N)CN  30.2 ± 0.5  1.5 ± 0.5
C/C=C(\Br)OC(C)(C)C>>CC(C(=O)Br)C(C)(C)C  54.9 ± 2.1  -24.9 ± 0.6
CN(C)/C=N/CS>>C=NC(S)N(C)C  40.3 ± 0.5  12.9 ± 0.5
CCO/C(=N\OP(N)F)NC>>CC[NH+](C)/C([O-])=N/OP(N)F  64.8 ± 0.8  5.7 ± 0.8